Loss of hydrogen fluoride, calculated barrier and reaction energy (electronic energies, gas phase; relative to the pair in contact; products in contact; closed-shell steps only; from a machine-learned potential, ±0.5 kcal/mol)

barrier, reaction energy in kcal/mol
- FCC1CC1.[OH3+] → F.O.[CH2+]C1CC1: 1.6, -2.9
- CC#[O+].COCF → C=C=O.C=[O+]C.F: 23.4, 21.8
- C[C+](C)C.OCCF → C=C(C)C.CC=[OH+].F: 36.8, -0.7
- O=CCF.[N-]=[N+]=[N-] → C=C=O.F.[N-]=[N+]=[N-]: 48.7, -7.1
- FCCF.[Cl-] → C=CF.F.[Cl-]: 53.0, -4.6
- FCC1CO1.[Cl-] → C=C1CO1.F.[Cl-]: 60.4, -0.6